Loss of acetaldehyde, calculated barrier (gas phase, no zero-point energy; closed-shell steps only)

barrier in kcal/mol
C[C@H]1C[C@@]2(C)CC[C@H]2OO1>>C=C(C)CCC=O.CC=O  39.6 ± 2.0
C=CC(C)(N)OCC>>C/C=C(/C)N.CC=O  43.2 ± 0.6
CC(=C=C(F)Cl)C(C)O>>CC#CC(F)Cl.CC=O  45.0 ± 0.6
CCOC(S)C#CS>>CC=O.SC=C=CS  45.9 ± 0.6
CCOC(C)C(=C=O)C=O>>CC=C(C=O)C=O.CC=O  50.1 ± 0.4
CCC(=C=C=O)C(C)O>>CC=O.CCC#CC=O  50.2 ± 0.4
C=CO[C@](C)(Cl)[C@H](Br)OC>>C=C(Cl)C(Br)OC.CC=O  51.1 ± 0.7
C=CO[C@](C)(Cl)[C@H](Br)OC>>CC=O.CO/C(Br)=C(/C)Cl  56.7 ± 0.7
C=C(F)SOCCF>>CC=O.FCC(F)=S  75.7 ± 0.6
CC(=C=C(F)Cl)C(C)O>>CC=C=C(F)Cl.CC=O  87.3 ± 0.6
CCC(=C=C=O)C(C)O>>CC=O.CCC=C=C=O  92.6 ± 0.4
CC[C@](F)(Br)C[C@H](C)O>>CC=O.CCC(C)(F)Br  93.7 ± 0.7